[1,3] hydrogen shift: 25 computed examples (gas phase, electronic energies; closed-shell steps only; machine-learned potential)

barrier, reaction energy in kJ/mol
CC1CN1CS | CC1C[NH+]1C[S-] | 137 ± 2 | 84 ± 2
C[S+](C)CS(=O)[O-] | C[S+](C)[CH-]S(=O)O | 144 ± 2 | 67 ± 2
NNC(N)C(O)=S | NNC(N)C(=O)S | 148 ± 2 | -11 ± 2
C=CC(S)N/C=C/B(O)O | C=CC([S-])[NH2+]/C=C/B(O)O | 150 ± 3 | 117 ± 3
CC[C@H]1C(=S)NC[C@H]1C | CC[C@H]1C(S)=NC[C@H]1C | 173 ± 3 | 49 ± 3
COC1(OC)CCNC(=O)C1 | COC1(OC)CCN=C(O)C1 | 201 ± 3 | 41 ± 3
CSCN=S | CS/C=N/S | 204 ± 8 | -86 ± 8
CC(O)=C=CC#CC(F)Cl | C=C(O)/C=C\C#CC(F)Cl | 248 ± 3 | -72 ± 3
N=NCC/C(S)=C\O | N=NCCC(=S)CO | 249 ± 2 | 12 ± 2
C=CC(N/C=C/C#N)C(=C)C | C=CC(/N=C/CC#N)C(=C)C | 255 ± 3 | 11 ± 3
C=CCN/C=C/B(O)O | C=CC/N=C/CB(O)O | 258 ± 3 | -16 ± 3
C=CC(S)N/C=C/C(N)=O | C=CC(S)/N=C/CC(N)=O | 267 ± 3 | 2 ± 3
C=CC(C#N)N/C=C/CF | C=CC(C#N)/N=C/CCF | 267 ± 3 | -13 ± 3
C=CCN/C=C/c1cccs1 | C=CC/N=C/Cc1cccs1 | 267 ± 3 | 1 ± 3
C=CNC(C=C)CO | C=CC(CO)/N=C/C | 267 ± 2 | -20 ± 2
C=CNC(C=C)CF | C=CC(CF)/N=C/C | 267 ± 2 | -25 ± 2
C=CNC(C=C)CC | C=CC(CC)/N=C/C | 270 ± 2 | -23 ± 2
C=CNC(C=C)CCl | C=CC(CCl)/N=C/C | 275 ± 2 | -23 ± 2
C=C1CC(=O)[C@H](C)[C@@H](Br)PN1 | CC1=NP[C@H](Br)[C@@H](C)C(=O)C1 | 283 ± 3 | -13 ± 3
COC([SiH3])C(=O)O | COC([SiH3])=C(O)O | 283 ± 2 | 83 ± 2
C=C[C@]1(C)C[C@H]1N | C=C[C@]1(C)[CH-][C@H]1[NH3+] | 308 ± 2 | 296 ± 2
C=CC(N/C=C/C(=C)C)SC | C=[C-]C([NH2+]/C=C/C(=C)C)SC | 313 ± 3 | 299 ± 3
C/C=C/C(N)(F)COC | C/C=[C-]/C([NH3+])(F)COC | 314 ± 3 | 295 ± 3
CS/C(C)=C(/O)SC | C=C([SH+]C)[C-](O)SC | 329 ± 2 | 306 ± 2
CN1C(=O)[C@H]2C[C@]21C | CN1C(O)=C2CC21C | 388 ± 2 | 262 ± 2